Lowest calculated barriers found (gas phase, electronic energies; from a machine-learned potential)

Start: CC1(NO)OC(=O)C2=C1N2N

| product | barrier (kcal/mol) | reaction energy (kcal/mol) | kind |
|---|---|---|---|
| CC1(NO)OC([O-])=C=C1N=[NH2+] | 1.2 ± 0.8 | -31.9 ± 2.1 | ring opening |
| C/C(NO)=C1\N(N)C12OC2=O | 15.6 ± 0.8 | -16.6 ± 0.8 | [1,3] shift of a group |
| C[C@]1(NO)OC(=O)[C@]23[NH2+]N2[C-]13 | 29.6 ± 0.8 | 10.2 ± 0.8 | ring closure (ring of 3) |